Calculated start, saddle point and product (electronic energies, gas phase; machine-learned potential, ±0.4 kcal/mol)

CO[C@@H](C)[C@H](C)C(O)O → CO[C@@H](C)[C@H](C)C=O.O (loss of water)

Reactant (Å):
C 0.17 1.25 2.44
O 0.73 0.73 1.25
C -0.22 0.63 0.18
C -0.35 1.98 -0.51
C 0.28 -0.48 -0.74
C -0.38 -0.47 -2.11
C 0.08 -1.86 -0.11
O 0.91 -2.74 -0.84
O 0.34 -1.93 1.26
H -0.22 2.26 2.30
H 0.96 1.27 3.18
H -0.64 0.60 2.80
H -1.19 0.34 0.60
H 0.59 2.22 -1.02
H -0.56 2.76 0.21
H -1.15 1.97 -1.24
H 1.35 -0.34 -0.85
H -0.05 -1.33 -2.68
H -1.47 -0.51 -2.03
H -0.12 0.43 -2.67
H -0.97 -2.18 -0.23
H 0.87 -3.59 -0.40
H 0.91 -1.18 1.48

Transition state (Å), 43.3 kcal/mol above it:
C 0.16 1.12 2.42
O 0.69 0.58 1.23
C -0.24 0.58 0.13
C -0.30 1.97 -0.49
C 0.22 -0.50 -0.83
C -0.47 -0.44 -2.19
C -0.00 -1.91 -0.31
O 0.75 -2.87 -0.81
O 0.60 -2.04 1.18
H -0.14 2.16 2.30
H 0.94 1.07 3.17
H -0.70 0.54 2.76
H -1.23 0.32 0.53
H 0.66 2.20 -0.96
H -0.51 2.72 0.26
H -1.08 2.02 -1.25
H 1.30 -0.38 -0.97
H -0.16 -1.29 -2.79
H -1.56 -0.47 -2.08
H -0.21 0.47 -2.73
H -1.07 -2.14 -0.15
H 1.18 -2.73 0.48
H 1.03 -1.18 1.38

Product (Å), at 5.0 kcal/mol:
C -0.10 0.91 2.25
O 0.43 0.33 1.07
C -0.35 0.57 -0.10
C -0.24 2.02 -0.55
C 0.16 -0.42 -1.14
C -0.66 -0.39 -2.43
C 0.08 -1.81 -0.55
O 0.97 -2.62 -0.62
O 1.55 -1.98 2.45
H 0.02 1.99 2.25
H 0.46 0.48 3.08
H -1.16 0.66 2.36
H -1.40 0.34 0.13
H 0.79 2.25 -0.80
H -0.57 2.70 0.23
H -0.87 2.20 -1.42
H 1.21 -0.21 -1.35
H -0.30 -1.15 -3.12
H -1.72 -0.59 -2.22
H -0.59 0.57 -2.92
H -0.88 -2.06 -0.06
H 1.72 -2.73 1.87
H 1.34 -1.27 1.84

Changing bonds at start, saddle and product (Å; atoms numbered as listed): C7-O9 1.40, 1.61, 3.35; O8-H22 0.96, 1.37, 2.60; O9-H22 2.40, 1.14, 0.96